Calculated reactions, lowest barriers found (gas phase, electronic energies; reactants and products apart; closed-shell steps only; from a machine-learned potential, ±3 kJ/mol)

Start: CC(=O)CN=C=N.NN

| product | barrier (kJ/mol) | reaction energy (kJ/mol) |
|---|---|---|
| C=C(O)CNC#N.NN | 225 | +34 |